Lowest calculated barriers found (gas phase, no zero-point energy; products apart; from a machine-learned potential, ±0.013 eV)

product, barrier, reaction energy (eV)

# C=C(C=O)OC=O
CC(=O)C=O.[C-]#[O+]	2.14	-0.07  (loss of carbon monoxide)
O=COC1=COC1	2.51	1.27  (ring closure (ring of 4))
C#CC=O.O=CO	2.70	1.35  (loss of formic acid)
C1=C2COC(O1)O2	2.84	2.81
C=C1OCOC1=O	2.93	-0.33